Computed activation energies (electronic energies, gas phase; machine-learned potential, ±0.6 kcal/mol)

reaction, barrier (kcal/mol)
C=C(C)ON(O)CCl >> CC(C)=O.O=NCCl  24.6
C=C(C)ON(O)CCl >> CC(C)=O.O/N=C\Cl  26.3
C=C(C)ON(O)CCl >> C=C(C)O.O=NCCl  41.8
C=C(C)ON(O)CCl >> C=C(C)O/N=C/Cl.O  55.5